Easiest reactions found, calculated (gas phase, no zero-point energy; reactants and products apart; machine-learned potential)

# CC(C)CC(C)Br
* Br.C=CCC(C)C, ΔE 100 ± 2 kJ/mol, Ea = 218 ± 2 kJ/mol
* CCC(Br)C(C)C, ΔE 2 ± 2 kJ/mol, Ea = 260 ± 2 kJ/mol
* C=CC.CC(C)Br, ΔE 102 ± 2 kJ/mol, Ea = 395 ± 9 kJ/mol

# CC1=CCC(O)=C1F
* CC1=C(F)C(O)=CC1, ΔE -7 ± 2 kJ/mol, Ea = 149 ± 2 kJ/mol
* CC1=C(F)C(O)C=C1, ΔE 31 ± 2 kJ/mol, Ea = 158 ± 2 kJ/mol
* CC1=CCC(=O)C1F, ΔE -33 ± 2 kJ/mol, Ea = 283 ± 2 kJ/mol
* CC1=C(F)C(=O)CC1, ΔE -62 ± 2 kJ/mol, Ea = 364 ± 2 kJ/mol

# CP(CN)C(F)=C=N
* CP(C[NH3+])[C-](F)C#N, ΔE 77 ± 2 kJ/mol, Ea = 101 ± 2 kJ/mol
* C/P=C(\F)C=N.C=N, ΔE 45 ± 2 kJ/mol, Ea = 191 ± 2 kJ/mol
* C=P(CN)=C(F)C=N, ΔE 116 ± 2 kJ/mol, Ea = 221 ± 3 kJ/mol
* CP(CN)C1(F)C=N1, ΔE 33 ± 2 kJ/mol, Ea = 273 ± 2 kJ/mol
* CC(=N)/C(F)=P/CN, ΔE -42 ± 2 kJ/mol, Ea = 288 ± 2 kJ/mol
* C.N#C/C(F)=P/CN, ΔE 1 ± 2 kJ/mol, Ea = 294 ± 2 kJ/mol

# C=CC(Br)CS.O/N=C1\C2[BH2-][NH+]12
* C[C@H]([C@@H](Br)CS)/[N+](O)=C1/[C@H]2[BH2-]N12, ΔE -63 ± 4 kJ/mol, Ea = 156 ± 4 kJ/mol
* O/[N+](CC[C@H](Br)CS)=C1\[C@@H]2[BH2-]N12, ΔE -66 ± 4 kJ/mol, Ea = 166 ± 4 kJ/mol
* O/N=C1\C2[BH2-][N+]12CCC(Br)CS, ΔE -97 ± 4 kJ/mol, Ea = 252 ± 4 kJ/mol